Calculated reactions, lowest barriers found (gas phase, electronic energies; reactants and products apart; closed-shell steps only; from a machine-learned potential)

From CNC1OCC=C1OCN
* C=N.CNC1OCCC1=O, barrier 38.8 ± 0.7 kcal/mol   energy change 9.6 ± 0.7 kcal/mol
* C=N.CNC1OCC=C1O, barrier 49.9 ± 0.7 kcal/mol   energy change 19.9 ± 0.7 kcal/mol
* C/N=C/C(=C\CO)OCN, barrier 54.9 ± 0.7 kcal/mol   energy change 8.3 ± 0.7 kcal/mol
* C=N.NCOC1=COCC1, barrier 62.4 ± 0.7 kcal/mol   energy change 28.4 ± 0.7 kcal/mol
* C=CC(C=O)(NC)OCN, barrier 67.0 ± 0.7 kcal/mol   energy change 6.5 ± 0.7 kcal/mol


From C=C(F)CN.OC1CSCO1
* C[C@@](F)(CN)O[C@@H]1CSCO1, barrier 48.2 ± 0.8 kcal/mol   energy change -25.7 ± 0.8 kcal/mol  (addition)
* NC[C@@H](F)CO[C@@H]1CSCO1, barrier 62.9 ± 0.8 kcal/mol   energy change -14.1 ± 0.8 kcal/mol  (addition)
* C=C(CN)[C@@H]1SCO[C@@H]1O.F, barrier 83.1 ± 0.8 kcal/mol   energy change -10.0 ± 0.8 kcal/mol


From CC(C)C(=N)C(N)ON
* CC(C)/C(N)=C\N.N=O, barrier 49.7 ± 0.7 kcal/mol   energy change 35.2 ± 0.6 kcal/mol
* CC(C)C(=N)C=N.NO, barrier 61.3 ± 0.6 kcal/mol   energy change 16.1 ± 0.6 kcal/mol


From FC1(F)C2=C1C2.N/N=C(\O)CF
* N=N[C@@](O)(CF)[C@@]12C[C@@H]1C2(F)F, barrier 4.8 ± 0.8 kcal/mol   energy change -64.5 ± 0.8 kcal/mol  (addition)


From C=C/C(C(=C)C)=C(\N)C=S
* C=C(C)/C(=C/C)C(=N)C=S, barrier 35.6 ± 0.7 kcal/mol   energy change 6.0 ± 0.7 kcal/mol  ([1,5] hydrogen shift)
* C=CC(C(N)=C=S)=C(C)C, barrier 37.4 ± 0.7 kcal/mol   energy change 14.2 ± 0.7 kcal/mol  ([1,5] hydrogen shift)


From COC(O)C=O.NNC1C=CC1
* CO[C@@H](O)[C@H](O)[C@@H]1C=C[C@H]1NN, barrier 31.7 ± 0.8 kcal/mol   energy change -19.0 ± 0.8 kcal/mol  (addition)


From S=C=C1SN2CCC12
* [S+]#CC1=CCC[N-]S1, barrier 28.5 ± 0.6 kcal/mol   energy change 5.1 ± 2.1 kcal/mol  (ring opening)
* S=[N+]1CCC1C#C[S-], barrier 29.0 ± 2.1 kcal/mol   energy change 19.0 ± 2.1 kcal/mol  (ring opening)
* C1=NCC1.S=C=C=S, barrier 37.7 ± 2.1 kcal/mol   energy change 16.6 ± 2.1 kcal/mol  (retro-[2+2] cycloaddition)


From C=C(C#CCCC)NC(C)N
* CCCC#C/C(C)=N\C(C)N, barrier 62.6 ± 0.8 kcal/mol   energy change -6.3 ± 0.8 kcal/mol  ([1,3] hydrogen shift)


From CC1=CNN=C(NP(C)N)S1
* CC(=S)C=N.CP(N)NC#N, barrier 36.9 ± 0.8 kcal/mol   energy change 9.3 ± 0.8 kcal/mol  (retro-[4+2] cycloaddition)
* CC1=CNN/C(=N/P(C)N)S1, barrier 53.5 ± 0.8 kcal/mol   energy change 13.2 ± 0.8 kcal/mol  ([1,3] hydrogen shift)
* C/C(S)=C/NN=C=NP(C)N, barrier 63.7 ± 0.8 kcal/mol   energy change 28.7 ± 0.8 kcal/mol
* C#CC.CP(N)NC(=S)N=N, barrier 75.2 ± 0.8 kcal/mol   energy change 52.7 ± 0.8 kcal/mol  (retro-[4+2] cycloaddition)


From C/C=C(/C)C(C)(F)Cl
* C=C/C(C)=C(/C)F.Cl, barrier 42.6 ± 0.6 kcal/mol   energy change 14.2 ± 0.6 kcal/mol  (loss of hydrogen chloride)
* C=C/C(C)=C(\C)F.Cl, barrier 43.5 ± 0.6 kcal/mol   energy change 13.9 ± 0.6 kcal/mol  (loss of hydrogen chloride)
* C=C(F)/C(C)=C\C.Cl, barrier 45.1 ± 0.6 kcal/mol   energy change 17.3 ± 0.6 kcal/mol  (loss of hydrogen chloride)
* C=C(Cl)/C(C)=C\C.F, barrier 61.3 ± 0.6 kcal/mol   energy change 13.5 ± 0.6 kcal/mol  (loss of hydrogen fluoride)
* C/C(Cl)=C(\C)C(C)F, barrier 67.8 ± 0.6 kcal/mol   energy change -1.8 ± 0.6 kcal/mol  ([1,3] shift of a group)
* CC[C@@]1(C)C[C@@]1(F)Cl, barrier 80.7 ± 2.1 kcal/mol   energy change 11.5 ± 0.6 kcal/mol
* C.C=C/C(C)=C(\F)Cl, barrier 85.8 ± 2.1 kcal/mol   energy change 21.7 ± 0.6 kcal/mol  (loss of methane)
* C.C=C/C(C)=C(/F)Cl, barrier 87.9 ± 0.6 kcal/mol   energy change 21.6 ± 0.6 kcal/mol  (loss of methane)


From NCN1NC1N.S/C=C1\C[SiH2]1
* NCN1N[SiH2]C/C(=C\S)C1N, barrier 20.1 ± 0.8 kcal/mol   energy change -75.5 ± 0.8 kcal/mol


From CCC1=C(C)CCS1
* CCC(=S)C1(C)CC1, barrier 67.6 ± 2.1 kcal/mol   energy change 22.4 ± 0.6 kcal/mol  ([1,3] shift of a group)
* C/C=C(/C)C(=S)CC, barrier 76.5 ± 0.6 kcal/mol   energy change 16.6 ± 0.6 kcal/mol
* C=CC(C)C(=S)CC, barrier 78.2 ± 0.6 kcal/mol   energy change 19.5 ± 0.6 kcal/mol
* CC=C=C(C)CCS, barrier 89.7 ± 0.6 kcal/mol   energy change 32.0 ± 0.6 kcal/mol